Easiest reactions found, calculated (gas phase, no zero-point energy; products apart; ±3 kJ/mol)

reaction, barrier, reaction energy (kJ/mol)
C/N=C(\[SiH2]F)C(S)OC -> C/N=C(/C=S)[SiH2]F.CO | 149 | 58
C/N=C(\[SiH2]F)C(S)OC -> C=O.CN/C(=C/S)[SiH2]F | 217 | 25
C/N=C(\[SiH2]F)C(S)OC -> C=N/C(=C/OC)[SiH2]F.S | 226 | 74
C/N=C(\[SiH2]F)C(S)OC -> CN/C([SiH2]F)=C(\S)OC | 251 | -13
C/N=C(\[SiH2]F)C(S)OC -> C/N=C1\SC1OC.F[SiH3] | 282 | 115